Easiest reactions found, calculated (electronic energies, gas phase; relative to separate molecules; machine-learned potential, ±0.8 kcal/mol)

reaction, barrier, reaction energy (kcal/mol)
CC(C)=C(S)Cl.O=C=C1CC1=O -> CC(C)(C(=S)Cl)C(=C=O)CC=O | 38.3 | -45.2
CC(C)=C(S)Cl.O=C=C1CC1=O -> CC1(C)[C@]2(CC(=O)C2=O)[C@@]1(S)Cl | 40.2 | -37.7